Lowest calculated barriers found (gas phase, electronic energies; products apart; machine-learned potential)

Start: C=CC1=C(CC)CCO1
→ C/C=C1\CCO\C1=C\C: Ea = 40.1 ± 0.4 kcal/mol, ΔE = 1.4 ± 0.4 kcal/mol
→ C=CC(=O)C1(CC)CC1: Ea = 61.8 ± 0.4 kcal/mol, ΔE = 6.1 ± 0.4 kcal/mol
→ C=C[C-]1[O+]=CCC1CC: Ea = 68.1 ± 0.4 kcal/mol, ΔE = 42.4 ± 2.0 kcal/mol
→ C=C[C@]12OCC[C@H]1[C@@H]2C: Ea = 74.1 ± 2.0 kcal/mol, ΔE = 15.3 ± 0.4 kcal/mol
→ C=CC(=O)/C(=C\C)CC: Ea = 77.3 ± 0.4 kcal/mol, ΔE = 1.4 ± 0.4 kcal/mol
→ C=C=C=C(CC)CCO: Ea = 90.1 ± 0.4 kcal/mol, ΔE = 34.8 ± 0.4 kcal/mol
→ CC1CCC2=C1OCC2: Ea = 101.2 ± 0.4 kcal/mol, ΔE = -7.7 ± 0.4 kcal/mol
→ CC1=C2CCOC2=CC1.[H][H]: Ea = 108.7 ± 2.0 kcal/mol, ΔE = 22.1 ± 0.4 kcal/mol

Start: CNCC(F)(CS)NCl
→ C=NC.Cl.N=C(F)CS: Ea = 43.9 ± 0.6 kcal/mol, ΔE = 7.7 ± 0.6 kcal/mol
→ CNC/C(=C/S)NCl.F: Ea = 46.1 ± 0.6 kcal/mol, ΔE = 18.5 ± 0.6 kcal/mol
→ CNC/C(CS)=N\Cl.F: Ea = 49.4 ± 0.6 kcal/mol, ΔE = 10.3 ± 0.6 kcal/mol
→ CN/C=C(\CS)NCl.F: Ea = 52.4 ± 0.6 kcal/mol, ΔE = 16.3 ± 0.6 kcal/mol
→ CNC/C(F)=N\Cl.CS: Ea = 104.1 ± 0.6 kcal/mol, ΔE = 22.9 ± 0.6 kcal/mol